Dissociation, calculated barrier and reaction energy (gas phase, electronic energies; products apart, ions in contact; closed-shell steps only)

barrier, reaction energy in kJ/mol
C=C(/C=N/CC)ON>>C=C=C[N-]CC.[NH2+]=O  286 ± 9  275 ± 9
NOC/C(O)=C1\NC=C1F>>C=C(O)C1=C(F)C=[NH+]1.N[O-]  172 ± 9  159 ± 9
C=C(N=O)C(CBr)SON>>C=C(N=O)C([S-])CBr.[NH2+]=O  169 ± 9  155 ± 9
CCSC(N)(N)Br>>CCSC(N)=[NH2+].[Br-]  31 ± 2  -56 ± 2
CC(=O)N(S)B([S-])C#[O+]>>CC(=O)N(S)[B-]#[S+].[C-]#[O+]  55 ± 3  12 ± 3